Computed reactions, easiest found (gas phase, no zero-point energy; relative to separate molecules; products apart, ions in contact; closed-shell steps only; machine-learned potential)

reactant: CC(F)=C=NC(C)CN
product: C/C=C\N.CC(F)C#N
barrier: 163 ± 3 kJ/mol
reaction energy: -49 ± 3 kJ/mol

reactant: CC(F)=C=NC(C)CN
product: C/C=N/C=C(/C)F.C=N
barrier: 196 ± 3 kJ/mol
reaction energy: 26 ± 3 kJ/mol

reactant: CC(F)=C=NC(C)CN
product: C/C=N/C=C(\C)F.C=N
barrier: 197 ± 3 kJ/mol
reaction energy: 18 ± 3 kJ/mol

reactant: CC(F)=C=NC(C)CN
product: C/C(F)=C1\NCC(C)N1
barrier: 201 ± 3 kJ/mol
reaction energy: -108 ± 3 kJ/mol

reactant: CC(F)=C=NC(C)CN
product: C=C=C=NC(C)CN.F
barrier: 304 ± 3 kJ/mol
reaction energy: 86 ± 3 kJ/mol

reactant: CC(F)=C=NC(C)CN
product: C=N.CCN=C=C(C)F
barrier: 443 ± 3 kJ/mol
reaction energy: 104 ± 3 kJ/mol

reactant: FC12CN1C=C2Cl
product: FC1=C(Cl)C=NC1
barrier: 104 ± 9 kJ/mol
reaction energy: -215 ± 2 kJ/mol

reactant: FC12CN1C=C2Cl
product: FC1=C(Cl)C2CN12
barrier: 168 ± 2 kJ/mol
reaction energy: -6 ± 2 kJ/mol

reactant: FC12CN1C=C2Cl
product: FC1=C(Cl)CN=C1
barrier: 315 ± 3 kJ/mol
reaction energy: -216 ± 2 kJ/mol

reactant: F[C@@H]1C[C@H]1CCl
product: F[C@@H]1CC[C@H]1Cl
barrier: 268 ± 2 kJ/mol
reaction energy: -37 ± 2 kJ/mol

reactant: F[C@@H]1C[C@H]1CCl
product: F[C@H]1C[C@H](Cl)C1
barrier: 271 ± 2 kJ/mol
reaction energy: -32 ± 2 kJ/mol

reactant: F[C@@H]1C[C@H]1CCl
product: FC/C=C/CCl
barrier: 279 ± 9 kJ/mol
reaction energy: -30 ± 2 kJ/mol

reactant: F[C@@H]1C[C@H]1CCl
product: C=CC(F)CCl
barrier: 280 ± 9 kJ/mol
reaction energy: -35 ± 2 kJ/mol

reactant: F[C@@H]1C[C@H]1CCl
product: C/C(F)=C\CCl
barrier: 287 ± 9 kJ/mol
reaction energy: -52 ± 2 kJ/mol

reactant: F[C@@H]1C[C@H]1CCl
product: C=C1CC1F.Cl
barrier: 304 ± 2 kJ/mol
reaction energy: 126 ± 2 kJ/mol

reactant: F[C@@H]1C[C@H]1CCl
product: ClCC1=CC1.F
barrier: 330 ± 2 kJ/mol
reaction energy: 149 ± 2 kJ/mol

reactant: F[C@@H]1C[C@H]1CCl
product: ClCC1C=C1.F
barrier: 333 ± 2 kJ/mol
reaction energy: 148 ± 2 kJ/mol

reactant: FB(F)F.N#C[SiH3]
product: F[SiH3].[C-]#[N+]B(F)F
barrier: 159 ± 2 kJ/mol
reaction energy: 34 ± 2 kJ/mol

reactant: FB(F)F.N#C[SiH3]
product: FB(F)/N=C(\F)[SiH3]
barrier: 167 ± 2 kJ/mol
reaction energy: 98 ± 2 kJ/mol

reactant: FB(F)F.N#C[SiH3]
product: F.N#C[SiH2]B(F)F
barrier: 287 ± 2 kJ/mol
reaction energy: 166 ± 2 kJ/mol

reactant: C=C/C=C/OC.Cc1ccc(C#N)cc1
product: COC1C=CCN=C1c1ccc(C)cc1
barrier: 141 ± 4 kJ/mol
reaction energy: -65 ± 4 kJ/mol

reactant: C#N.C=[N+](C)[O-]
product: CN1CN=CO1
barrier: 58 ± 2 kJ/mol
reaction energy: -99 ± 2 kJ/mol

reactant: C#N.C=[N+](C)[O-]
product: C=NO/C=N\C
barrier: 287 ± 2 kJ/mol
reaction energy: -37 ± 2 kJ/mol

reactant: C#N.C=[N+](C)[O-]
product: C#[N+]C.C=N[O-]
barrier: 339 ± 9 kJ/mol
reaction energy: 262 ± 9 kJ/mol